Calculated start, saddle point and product (gas phase, electronic energies; from a machine-learned potential, ±0.7 kcal/mol)

CC(=O)Cc1ccc(C)cc1 → C=C(O)Cc1ccc(C)cc1 ([1,3] hydrogen shift)

Reactant (Å):
C 0.63 1.71 -0.58
C -0.39 2.67 0.02
O -1.27 2.31 0.76
C -0.21 4.12 -0.36
C 0.39 0.27 -0.26
C -0.13 -0.59 -1.22
C -0.38 -1.93 -0.92
C -0.12 -2.44 0.35
C -0.36 -3.89 0.66
C 0.40 -1.57 1.31
C 0.65 -0.24 1.01
H 1.61 2.03 -0.21
H 0.65 1.87 -1.66
H -1.02 4.71 0.07
H 0.75 4.48 0.02
H -0.20 4.23 -1.44
H -0.35 -0.22 -2.21
H -0.79 -2.58 -1.68
H -1.16 -4.29 0.05
H -0.62 -4.02 1.71
H 0.54 -4.48 0.47
H 0.60 -1.94 2.30
H 1.03 0.42 1.78

Transition state (Å), 68.5 kcal/mol above it:
C 0.89 1.68 -0.62
C 0.01 2.74 -0.05
O -0.76 2.50 0.95
C -0.17 4.08 -0.47
C 0.50 0.26 -0.30
C -0.05 -0.57 -1.28
C -0.42 -1.87 -0.98
C -0.25 -2.39 0.30
C -0.63 -3.81 0.62
C 0.30 -1.55 1.28
C 0.67 -0.25 0.98
H 1.90 1.89 -0.26
H 0.92 1.84 -1.70
H -1.17 3.64 0.53
H 0.19 4.78 0.29
H 0.03 4.39 -1.49
H -0.19 -0.19 -2.28
H -0.85 -2.50 -1.75
H -1.47 -4.14 0.02
H -0.89 -3.91 1.67
H 0.21 -4.48 0.43
H 0.43 -1.93 2.29
H 1.08 0.38 1.76

Product (Å), at 10.6 kcal/mol:
C 1.20 1.75 -0.37
C 0.15 2.77 -0.04
O -0.14 2.75 1.29
C -0.43 3.58 -0.93
C 0.70 0.34 -0.17
C 0.02 -0.33 -1.19
C -0.48 -1.61 -0.99
C -0.32 -2.26 0.23
C -0.84 -3.65 0.44
C 0.35 -1.59 1.25
C 0.85 -0.31 1.06
H 2.06 1.93 0.27
H 1.50 1.89 -1.41
H -0.85 3.38 1.46
H -1.18 4.29 -0.63
H -0.14 3.54 -1.96
H -0.12 0.17 -2.14
H -1.00 -2.11 -1.80
H -1.67 -3.87 -0.23
H -1.18 -3.80 1.46
H -0.06 -4.39 0.24
H 0.48 -2.07 2.21
H 1.36 0.20 1.87

Bond lengths, start to saddle to product (Å; atoms in order): C4–H14 1.09, 1.49, 2.43; O3–H14 2.52, 1.28, 0.96


C#CC(=O)NOC=C=CCl → C#CC1=NOC(/C=C/Cl)O1

Reactant (Å):
C 1.12 1.52 -2.53
C 0.41 1.45 -1.56
C -0.41 1.34 -0.36
O -0.31 2.06 0.60
N -1.35 0.34 -0.50
O -2.04 -0.03 0.65
C -1.26 -0.77 1.52
C -0.02 -1.11 1.33
C 1.24 -1.37 1.15
Cl 1.80 -2.80 0.33
H 1.76 1.60 -3.38
H -1.10 -0.46 -1.07
H -1.84 -1.03 2.40
H 2.04 -0.73 1.49

Transition state (Å), 32.8 kcal/mol above it:
C 0.91 1.49 -2.81
C 0.30 1.43 -1.77
C -0.39 1.36 -0.49
O -0.14 2.10 0.44
N -1.33 0.34 -0.53
O -1.95 0.22 0.76
C -1.20 -0.54 1.51
C -0.15 -1.16 0.89
C 1.09 -1.52 1.24
Cl 2.03 -2.60 0.29
H 1.45 1.54 -3.73
H -0.57 -0.79 -0.31
H -1.63 -0.76 2.48
H 1.62 -1.12 2.09

Product (Å), at -24.5 kcal/mol:
C -0.08 2.55 -2.94
C -0.37 1.85 -2.01
C -0.69 1.03 -0.90
O 0.16 0.98 0.16
N -1.76 0.33 -0.79
O -1.69 -0.27 0.48
C -0.35 -0.09 0.96
C 0.46 -1.32 0.78
C 1.06 -1.89 1.82
Cl 2.00 -3.32 1.69
H 0.17 3.17 -3.77
H 0.53 -1.74 -0.22
H -0.39 0.24 1.99
H 1.00 -1.50 2.82

Changing bonds at start, saddle and product (Å; atoms numbered as listed): N5–H12 1.01, 1.38, 3.14; O4–C7 3.13, 3.05, 1.43; C8–H12 2.71, 1.32, 1.08


CSCC(=O)Cc1ccco1 → C=C(O)Cc1ccco1.C=S

Reactant (Å):
C -0.16 0.55 -1.34
C -0.74 1.25 -0.13
O -1.28 2.33 -0.22
C -0.52 0.60 1.23
S 1.63 0.76 -1.33
C 1.72 2.52 -1.69
C -0.49 -0.88 1.21
C 0.49 -1.80 1.36
C -0.12 -3.08 1.14
C -1.42 -2.83 0.86
O -1.67 -1.49 0.90
H -0.58 0.99 -2.25
H -0.35 -0.52 -1.31
H 0.44 0.96 1.62
H -1.30 0.98 1.89
H 2.77 2.79 -1.70
H 1.20 3.10 -0.94
H 1.29 2.72 -2.67
H 1.52 -1.60 1.59
H 0.35 -4.05 1.18
H -2.26 -3.46 0.65

Transition state (Å), 48.0 kcal/mol above it:
C -0.39 0.42 -1.46
C -0.55 1.16 -0.30
O -0.56 2.47 -0.39
C -0.46 0.59 1.09
S 1.74 0.88 -1.57
C 1.76 2.55 -1.62
C -0.45 -0.89 1.15
C 0.54 -1.81 1.30
C -0.08 -3.09 1.21
C -1.40 -2.85 1.00
O -1.64 -1.51 0.96
H -0.70 0.86 -2.39
H -0.38 -0.66 -1.40
H 0.45 0.98 1.55
H -1.30 0.99 1.67
H 2.28 3.07 -0.83
H 0.30 2.73 -0.97
H 1.63 3.06 -2.57
H 1.58 -1.59 1.46
H 0.38 -4.06 1.28
H -2.26 -3.49 0.87

Product (Å), at 34.1 kcal/mol:
C -0.92 0.33 -1.67
C -0.69 1.10 -0.61
O -0.65 2.47 -0.65
C -0.42 0.63 0.79
S 2.70 0.87 -1.18
C 2.53 2.44 -0.83
C -0.44 -0.84 0.96
C 0.54 -1.77 1.06
C -0.12 -3.04 1.18
C -1.44 -2.78 1.14
O -1.66 -1.44 1.00
H -1.08 0.75 -2.65
H -0.94 -0.75 -1.57
H 0.56 1.00 1.08
H -1.15 1.10 1.45
H 2.28 2.78 0.16
H -0.85 2.75 -1.55
H 2.65 3.20 -1.59
H 1.60 -1.57 1.05
H 0.34 -4.01 1.29
H -2.32 -3.40 1.19

Changing bonds at start, saddle and product (Å; atoms numbered as listed): C1–S5 1.81, 2.18, 3.69; C6–H17 1.09, 1.62, 3.47; O3–H17 2.70, 1.07, 0.96